Isomers, calculated energies in kcal/mol (gas phase, no zero-point energy; best shapes found; machine-learned potential, ±0.6 kcal/mol)

C=CC/N=C(\C)C(O)Cl < C=CCN/C(C)=C(/O)Cl < C/C(=C(/O)Cl)N1CC1C
0.0, 8.8, 15.3